Lowest calculated barriers found (gas phase, no zero-point energy; products apart; from a machine-learned potential, ±3 kJ/mol)

{"reactant": "C=C=C(F)C(C)C(=C)C(N)N", "reactions_kj_mol": [{"product": "C/C=C(\\CCC#CF)C(N)N", "barrier": 177, "reaction_energy": 62, "type": "[3,3] sigmatropic shift"}, {"product": "C=C=C(F)C(C)C(=C)C=N.N", "barrier": 235, "reaction_energy": 39, "type": "loss of ammonia"}, {"product": "C=CC(=C)C(N)N.CC#CF", "barrier": 262, "reaction_energy": 150}]}